Isomers by computed energy, eV (gas phase, electronic energies; best shapes found; machine-learned potential, ±0.03 eV)

CC1=C(Cl)COCC1=O < CC1=C(O)COC=C1Cl < CC1=C(Cl)COC=C1O
0.00, 0.51, 0.58

C=NC(=O)C(Cl)[S+]1[BH2-]C1 < O=C/C(Cl)=N\C[S+]1[BH2-]C1 < C=NC1(Cl)OC1[S+]1[BH2-]C1
0.00, 0.29, 1.11